Calculated reactions (gas phase, no zero-point energy; products apart; closed-shell steps only; ±0.4 kcal/mol)

reactant: CC[C@@:1](O)(C=[O:2])[C@@H:3]([C@@H](C)O)[OH:4]
product: CC(O)[CH:3]=[O:4].CC/[C:1](O)=C/[OH:2]
bonds: broken C1–C3, O4–H5; formed O2–H5
barrier: 38.0 kcal/mol
reaction energy: +23.5 kcal/mol

reactant: CC[C@@:1]([OH:2])([CH:3]=[O:4])[C@H:5](O)[C@@H](C)O
product: CC[C:1](=[O:2])[C@H:3]([OH:4])[C@H:5](O)[C@@H](C)O
bonds: broken C1–C5, O2–H6; formed C3–C5, O4–H6
barrier: 45.7 kcal/mol
reaction energy: -4.2 kcal/mol

reactant: CC[C@@](O)(C=O)[C@H:1]([OH:2])[C@@H:3](C)O
product: CCC(O)(C=O)/[CH:1]=[C:3](/C)O.[OH2:2]
bonds: broken C1–O2, C3–H4; formed O2–H4
barrier: 80.2 kcal/mol
reaction energy: +11.5 kcal/mol

reactant: C[C:2](C(=O)CO[NH2:3])=[CH2:1]
product: C[C:2]1([CH3:1])C(=O)CO[NH:3]1
bonds: broken N3–H4; formed C1–H4, C2–N3
barrier: 59.0 kcal/mol
reaction energy: -15.8 kcal/mol

reactant: C=C(C)C(=O)[CH2:1][O:2][NH2:3]
product: C=C(C)C(=O)[CH:1]=[O:2].[NH3:3]
bonds: broken C1–H4, O2–N3; formed N3–H4
barrier: 62.1 kcal/mol
reaction energy: -29.3 kcal/mol